Easiest reactions found, calculated (gas phase, no zero-point energy; products apart)

product, barrier, reaction energy (eV)

Start: CSC1CN1
[CH2-]/[NH+]=C/SC	1.85 ± 0.02	0.81 ± 0.02  (ring opening)
CSCC=N	2.47 ± 0.09	-0.73 ± 0.02
CS/C=C/N	2.61 ± 0.02	-0.67 ± 0.02
CSC(C)=N	2.85 ± 0.09	-1.10 ± 0.02
C/N=C/SC	2.87 ± 0.02	-0.68 ± 0.02
C1=NC1.CS	3.00 ± 0.02	1.38 ± 0.02  (loss of methanethiol)
[CH2-]/[S+]=C/CN	3.10 ± 0.02	1.04 ± 0.02
CNCC=S	3.16 ± 0.02	-0.19 ± 0.02
C=NCSC	3.20 ± 0.02	-0.33 ± 0.02
C.C1C2SN12	3.87 ± 0.09	1.62 ± 0.02  (loss of methane)

---

Start: O=[N+]([O-])C1CN1
C1=NC1.O=NO	1.87 ± 0.02	1.18 ± 0.02
C=[NH+]C=[N+]([O-])[O-]	1.88 ± 0.02	0.47 ± 0.02  (ring opening)
N=CCON=O	2.61 ± 0.02	-0.49 ± 0.02
O=NOC1CN1	2.88 ± 0.02	0.12 ± 0.02  ([1,2] shift of a group)
[O-]/[N+](O)=C1/CN1	2.90 ± 0.02	1.44 ± 0.02  ([1,3] hydrogen shift)
N=C/C=[N+](/[O-])O	3.01 ± 0.09	-0.40 ± 0.02
[O-]N(O)C1C=[NH+]1	3.40 ± 0.09	2.71 ± 0.09  ([1,4] hydrogen shift)

---

Start: c1csc(C2CN2)c1
[CH2-]/[NH+]=C/c1cccs1	1.66 ± 0.02	0.69 ± 0.03  (ring opening)
N=CCc1cccs1	2.28 ± 0.09	-0.70 ± 0.02
C/N=C/c1cccs1	2.88 ± 0.02	-0.62 ± 0.02
N=C/C=C1\CC=CS1	2.88 ± 0.02	-0.09 ± 0.02
C=NCc1cccs1	3.07 ± 0.02	-0.33 ± 0.02
C1=C[C@@]2(SC1)[C@H]1CN12	3.88 ± 0.03	1.55 ± 0.02
C1=CC2NCC=C1S2	4.01 ± 0.03	1.97 ± 0.03  ([1,5] shift of a group)
C1=C/C(=C2/CN2)SC1	4.30 ± 0.02	1.10 ± 0.02  ([1,5] hydrogen shift)
C1=C[C@]2(SC1)[C@@H]1N[C@@H]12	4.38 ± 0.03	1.98 ± 0.02

---

Start: O=C(O)C1CN1
C=[NH+]/C=C(\[O-])O	1.89 ± 0.02	0.36 ± 0.02  (ring opening)
C=[NH+]/C=C(/[O-])O	1.97 ± 0.02	0.48 ± 0.02  (ring opening)
C=NC=C(O)O	2.83 ± 0.02	0.43 ± 0.02
OC1(O)C2CN21	2.86 ± 0.02	1.72 ± 0.02
N=CC=C(O)O	3.04 ± 0.09	0.22 ± 0.02
C/[NH+]=C/C(=O)[O-]	3.05 ± 0.02	0.40 ± 0.02
C/N=C/C(=O)O	3.15 ± 0.02	-0.38 ± 0.02
O.O=C1C2CN12	3.16 ± 0.02	2.18 ± 0.02  (loss of water)
C/N=C\C(=O)O	3.17 ± 0.02	-0.13 ± 0.02
C1CN1.O=C=O	3.42 ± 0.02	-0.03 ± 0.02  (loss of carbon dioxide)
OC1(O)[C@@H]2N[C@@H]21	3.49 ± 0.02	2.30 ± 0.02
OC(O)=C1CN1	3.59 ± 0.02	1.82 ± 0.02  ([1,3] hydrogen shift)
O.O=C=C1CN1	3.77 ± 0.02	2.49 ± 0.02  (loss of water)